Lowest calculated barriers found (gas phase, electronic energies; machine-learned potential, ±0.6 kcal/mol)

CN=C=C/C(C)=N/C

| product | barrier (kcal/mol) | reaction energy (kcal/mol) | kind |
|---|---|---|---|
| C/N=C1/C=C(C)N1C | 24 | 6 | ring closure (ring of 4) |